Lowest calculated barriers found (gas phase, no zero-point energy; reactants and products apart; closed-shell steps only)

reaction, barrier, reaction energy (kJ/mol)
OCCCC(F)F>>F.OCC/C=C\F  285 ± 2  +92 ± 2
OCCCC(F)F>>F.OCC/C=C/F  288 ± 2  +90 ± 2
OCCCC(F)F>>C=CCC(F)F.O  294 ± 2  +50 ± 2
OCCCC(F)F>>O=CCCC(F)F.[H][H]  388 ± 2  +98 ± 2
OCCCC(F)F>>C=O.CCC(F)F  395 ± 2  +75 ± 2
OCCCC(F)F>>OCCC(F)CF  435 ± 2  +33 ± 2
OCCCC(F)F>>C=CF.OCCF  473 ± 2  +141 ± 2
C#CCC(CO)CC(C)(C)C>>C=C1CC(CC(C)(C)C)CO1  255 ± 2  -117 ± 2
C#CCC(CO)CC(C)(C)C>>C#CCC(C)CO.C=C(C)C  384 ± 9  +85 ± 2
C#CCC(CO)CC(C)(C)C>>C#CCCCC(C)(C)C.C=O  389 ± 2  +76 ± 2
C#CCC(CO)CC(C)(C)C>>C#CCC(=C)CO.CC(C)C  463 ± 2  +93 ± 2
C=CCCC(CC)CO>>C=C(CC)CO.C=CC  243 ± 2  +86 ± 2
C=CCCC(CC)CO>>C=CCCC(=C)CC.O  303 ± 2  +39 ± 2
C=CCCC(CC)CO>>CCC1CCCCOC1  306 ± 2  -39 ± 2
C=CCCC(CC)CO>>C[C@H]1[C@@H](CO)CC[C@H]1C  377 ± 2  -74 ± 2
C=CCCC(CC)CO>>C=CCCCCC.C=O  387 ± 2  +78 ± 2
C=C1SC1(C)F.O=Cn1ncnc1F>>C[C@]1(F)S[C@]12C[C@]1(F)N=CN2N1C=O  116 ± 4  +2 ± 4
C=C=C(C)C(N)S>>C=C=C(C)C([NH3+])[S-]  125 ± 2  +82 ± 2
C=C=C(C)C(N)S>>CC#CC.NC=S  158 ± 2  +18 ± 2
C=C=C(C)C(N)S>>C=C=C(C)C=N.S  160 ± 2  +53 ± 2
C=C=C(C)C(N)S>>C=C(S)/C(C)=C/N  207 ± 2  -77 ± 2
C=C=C(C)C(N)S>>CC#CC.N=CS  209 ± 2  +65 ± 2
CC(C)(N)/C(=C\C=O)CO>>CC1(C)NC(O)C=C1CO  128 ± 3  -37 ± 3
CC(C)(N)/C(=C\C=O)CO>>C=C(CO)C(C)(C)NC=O  293 ± 3  -55 ± 3
CC(C)(N)/C(=C\C=O)CO>>CC(C)(N)[C@H]1[C@H](O)[C@H]1C=O  313 ± 3  +20 ± 3
CC(C)(N)/C(=C\C=O)CO>>C.C/C(N)=C(/C=C=O)CO  321 ± 9  +55 ± 3
CC(C)(N)/C(=C\C=O)CO>>C=O.CC(C)(N)/C=C\C=O  393 ± 3  +86 ± 3